Calculated barriers (gas phase, no zero-point energy; from a machine-learned potential, ±0.6 kcal/mol)

reaction, barrier (kcal/mol)
C=C(S)/N=C/C=C/N>>C=C([S-])N/C=C/C=[NH2+]  29.3
C=C(S)/N=C/C=C/N>>N/C=C/C1CC(S)=N1  35.6
C=C(S)/N=C/C=C/N>>CC(=S)/N=C/C=C/N  47.6
C=C(S)/N=C/C=C/N>>C=C(S)/N=C/CC=N  66.8
C=C(S)/N=C/C=C/N>>C=C(S)N/C=C\C=N  75.5